Computed reactions and barriers (electronic energies, gas phase; reactants and products apart)

CC(CN)=[C:2]=C(C)[NH:1]C → C/C(CN)=[CH:2]/C(C)=[N:1]/C ([1,3] hydrogen shift): broken N1–H3; formed C2–H3; activation energy 2.19 ± 0.03 eV, ΔE -0.73 ± 0.03 eV

CC(CN)=[C:2]=C(C)[NH:1]C → CC(=[N:1]\C)/[CH:2]=C(\C)CN ([1,3] hydrogen shift): broken N1–H3; formed C2–H3; activation energy 2.92 ± 0.03 eV, ΔE -0.66 ± 0.03 eV

CN[C:1](C)=[C:2]=C(C)C[NH2:3] → CN[C:1]1(C)[CH:2]=C(C)C[NH:3]1 (rearrangement): broken N3–H4; formed C1–N3, C2–H4; activation energy 3.27 ± 0.03 eV, ΔE -1.05 ± 0.03 eV

CN[C:1](C)=[C:2]=C(C)C[NH2:3] → CN[CH:1](C)[C:2]1=C(C)C[NH:3]1 (rearrangement): broken N3–H4; formed C1–H4, C2–N3; activation energy 4.00 ± 0.03 eV, ΔE 0.06 ± 0.03 eV

C(C1OO1)=[C:3]=[O:2].CC(ON)[NH:1]O → CC(ON)[N:1](O)/[C:3](=C\C1OO1)[OH:2] (addition): broken N1–H4; formed N1–C3, H4–O2; activation energy 0.87 ± 0.04 eV, ΔE -0.58 ± 0.04 eV

CC(N[OH:1])ON.O=[C:2]=[CH:3]C1OO1 → CC(N[O:1][C:2](=O)[CH2:3]C1OO1)ON (addition): broken O1–H4; formed O1–C2, H4–C3; activation energy 1.93 ± 0.04 eV, ΔE -1.56 ± 0.04 eV

CC(=[O:1])[CH:2]1N[CH2:3][C:4]1=O → C/C([OH:1])=[CH:2]/N[CH:3]=[C:4]=O (rearrangement): broken C2–C4, C3–H5; formed O1–H5; activation energy 2.25 ± 0.02 eV, ΔE 0.74 ± 0.02 eV

CC(=O)[CH:1]1[NH:2][CH2:3][C:4]1=O → CC(=O)[CH:1]=[NH:2].O=[C:4]=[CH2:3] (retro-[2+2] cycloaddition): broken C1–C4, N2–C3; activation energy 2.30 ± 0.02 eV, ΔE 0.68 ± 0.02 eV

CC(=O)[CH:1]1[NH:2][CH2:3][C:4]1=O → CC(=O)[CH:1]=[C:4]=O.[NH:2]=[CH2:3] (retro-[2+2] cycloaddition): broken C1–N2, C3–C4; activation energy 2.36 ± 0.09 eV, ΔE 0.63 ± 0.02 eV

O=[C:2]([CH3:1])[CH:3]1NCC1=[O:4] → C1N[CH:3]=C1[OH:4].O=[C:2]=[CH2:1] (loss of ketene): broken C1–H5, C2–C3; formed O4–H5; activation energy 2.67 ± 0.02 eV, ΔE 2.15 ± 0.02 eV

O=C1CNC1C([CH3:1])=[O:2] → O=C1CNC1C(=[CH2:1])[OH:2] ([1,3] hydrogen shift): broken C1–H3; formed O2–H3; activation energy 3.23 ± 0.02 eV, ΔE 0.60 ± 0.02 eV

CC(=O)C1[NH:1]C[C:2]1=[O:3] → CC(=O)[C@H]1[N:1]2C[C@@:2]12[OH:3] (rearrangement): broken N1–H4; formed N1–C2, O3–H4; activation energy 3.37 ± 0.02 eV, ΔE 1.49 ± 0.02 eV